Calculated barriers (gas phase, electronic energies; relative to separate molecules; closed-shell steps only; from a machine-learned potential)

**C#CCB(O)O**

| product | barrier (kcal/mol) |
|---|---|
| C=C=CB(O)O | 44.4 ± 0.4 |
| C=C=C.O=BO | 44.6 ± 0.4 |
| C#CC.O=BO | 73.0 ± 0.4 |

* * *

**CCN/C(C)=N\N**

| product | barrier (kcal/mol) |
|---|---|
| CCC(C)(N)N=N | 77.1 ± 0.5 |

* * *

**CCCCC(C)(C)C**

| product | barrier (kcal/mol) |
|---|---|
| C.C=CCC(C)(C)C | 96.7 ± 2.0 |
| C=C(C)C.CCCC | 111.8 ± 0.3 |

* * *

**CCCC#CCN**

| product | barrier (kcal/mol) |
|---|---|
| C=C.C=C=CCN | 60.7 ± 0.5 |
| CCC=C=[C-]C[NH3+] | 64.1 ± 0.5 |
| C#CCCC.C=N | 82.8 ± 0.5 |
| CCC/C=C1\CN1 | 94.0 ± 0.5 |

* * *

**C=C=C(BC)C(C)=N**

| product | barrier (kcal/mol) |
|---|---|
| C=C/C(=B/C)C(C)=N | 35.8 ± 0.6 |
| C#C/C(BC)=C(/C)N | 37.1 ± 0.6 |

* * *

**NC1/C(=C\F)P1O**

| product | barrier (kcal/mol) |
|---|---|
| N/C=C1\C(F)P1O | 16.6 ± 0.5 |
| N=C/C(CF)=P\O | 38.0 ± 0.5 |
| NC/C(=C\F)P=O | 45.4 ± 2.1 |
| N=C/C(=C\F)PO | 51.9 ± 0.5 |

* * *

**OCCC#Cc1cccs1**

| product | barrier (kcal/mol) |
|---|---|
| C(=C1/CCO1)/c1cccs1 | 79.9 ± 0.7 |
| C=O.CC#Cc1cccs1 | 93.7 ± 0.7 |
| OCC=C=C=C=C/C=C\S | 95.2 ± 0.8 |
| C1=CCCOC2C=CSC=12 | 106.8 ± 0.7 |

* * *

**CC#CCN**

| product | barrier (kcal/mol) |
|---|---|
| C=C=[C-]C[NH3+] | 63.8 ± 0.3 |
| [CH2-]C#CC[NH3+] | 63.8 ± 0.3 |
| C=C=C(C)N | 77.9 ± 2.0 |
| C#CC.C=N | 81.6 ± 0.4 |
| C=C=C=CN.[H][H] | 83.8 ± 0.4 |
| C/C=C1\CN1 | 91.0 ± 2.1 |

* * *

**C[C@H](O)N(C)C1=NCN[C@@H]1N**

| product | barrier (kcal/mol) |
|---|---|
| CC=O.CNC1=NCNC1N | 52.0 ± 0.8 |

* * *

**CC1=NC1N=O.O=C(S)CCS**

| product | barrier (kcal/mol) |
|---|---|
| CC1=NC/1=N/OC(O)(S)CCS | 49.6 ± 1.0 |
| C[C@]1(O[C@H](S)CCS)N=C1N=O | 50.8 ± 0.8 |
| CC1=C(N=O)N1C(O)(S)CCS | 51.6 ± 0.9 |

* * *

**C/C=C(Cl)\C=C1/[C@@H]2N[C@H]12**

| product | barrier (kcal/mol) |
|---|---|
| C/C=C(/Cl)C=C=CC=N | 23.9 ± 0.6 |
| C=C/C(Cl)=C\[C@H]1[C@@H]2N[C@H]12 | 34.7 ± 0.8 |

* * *

**C=CC(N)(F)C=O**

| product | barrier (kcal/mol) |
|---|---|
| C=CC(=N)C=O.F | 46.5 ± 0.5 |
| C=C=C(N)C=O.F | 47.9 ± 0.5 |
| C#C.N/C(F)=C/O | 78.0 ± 0.5 |
| C=C.N=C(F)C=O | 105.2 ± 0.5 |